Isomers, calculated energies in kJ/mol (electronic energies, gas phase; best shapes found; ±2 kJ/mol)

isomer,energy
CC1=CC[C@H](C)S[C@@]12P[C@@H]2C,0
CC1=CCC(C)S/C1=C(\C)P,15
C/C=C\C=C(\C)C(=S)C(C)P,79

isomer,energy
CC(=O)SC(=O)Cl,0
CC1(Cl)OC(=O)S1,7
CC(=S)OC(=O)Cl,38
C=C(S)OC(=O)Cl,71

isomer,energy
C=NCSN=C(C)C,0
C=C(C)N1SCN1C,161
C=C(C)/N=S1/CN1C,180
C=C(C)/N=[N+](/C)C[S-],181
C=C(C)N([S-])[N+](=C)C,203

isomer,energy
C=C/C(C/N=C/C)=N/O,0
C=C[C@]1(N=O)CN[C@H]1C,112
C=C/C(=N\[O-])C(C)[NH+]=C,192